Calculated reaction path (electronic energies, gas phase; ±0.6 kcal/mol)

SCC1=NOCC1Cl → Cl[C@@H]1CON[C@@]12CS2

Reactant (Å):
S 0.444 1.827 2.549
C -0.257 1.509 0.904
C 0.102 0.198 0.302
N 0.861 -0.665 0.864
O 0.974 -1.798 0.063
C 0.455 -1.473 -1.235
C -0.460 -0.292 -1.000
Cl -2.179 -0.758 -0.768
H 1.138 0.687 2.621
H 0.065 2.301 0.229
H -1.344 1.564 0.973
H -0.037 -2.350 -1.640
H 1.289 -1.167 -1.870
H -0.448 0.440 -1.801

Transition state (Å), 42.0 kcal/mol above it:
S -0.453 1.386 2.587
C -0.205 1.757 0.813
C 0.100 0.436 0.253
N 1.060 -0.302 0.706
O 1.156 -1.573 0.175
C 0.410 -1.478 -1.055
C -0.584 -0.345 -0.838
Cl -2.163 -0.886 -0.236
H 1.452 -0.151 1.637
H 0.627 2.443 0.638
H -1.097 2.150 0.325
H -0.051 -2.443 -1.228
H 1.105 -1.218 -1.855
H -0.757 0.247 -1.730

Product (Å), at 15.1 kcal/mol:
S -0.763 1.004 1.982
C -0.069 1.912 0.566
C 0.035 0.448 0.450
N 1.359 -0.139 0.491
O 1.104 -1.548 0.300
C 0.300 -1.510 -0.861
C -0.707 -0.385 -0.603
Cl -2.277 -1.008 -0.061
H 1.728 -0.090 1.435
H 0.843 2.461 0.751
H -0.799 2.416 -0.054
H -0.166 -2.482 -0.981
H 0.915 -1.257 -1.729
H -0.905 0.202 -1.495

Bond lengths, start to saddle to product (Å; atoms in order): S1–H9 1.34, 2.62, 2.78; S1–C3 2.80, 2.58, 1.82; N4–H9 2.23, 1.02, 1.01